Calculated barriers (gas phase, no zero-point energy; relative to separate molecules; closed-shell steps only; machine-learned potential)

From CO[C@@]1(O)CCC[C@H]1C
  CC1CCCC1=O.CO   activation energy 2.00 ± 0.02 eV
  COC1=C(C)CCC1.O   activation energy 3.00 ± 0.02 eV
  CCCC(C)C(=O)OC   activation energy 3.16 ± 0.02 eV
  CCCCCC(=O)OC   activation energy 3.20 ± 0.02 eV
  CO[C@H]1[C@H](C)CC[C@H]1O   activation energy 4.43 ± 0.02 eV

* * *

From CNP(C)C.S=NOC1CC1
  CN(SNOC1CC1)P(C)C   activation energy 1.22 ± 0.03 eV

* * *

From CC/N=C(\C)[C@@H]1C[C@H]1C
  CCN1C(C)=CCC1C   activation energy 2.27 ± 0.09 eV
  C/C=C/C=C(/C)NCC   activation energy 2.45 ± 0.03 eV
  CC/N=C(\C)C=C(C)C   activation energy 2.89 ± 0.09 eV
  C.C=NC(=C)[C@@H]1C[C@H]1C   activation energy 3.40 ± 0.03 eV
  C=CC(C)/C(C)=N/CC   activation energy 3.55 ± 0.09 eV

* * *

From CN[C@@H](O)/C(O)=C(\F)[C@@H](C)F
  C/C=C(\F)C(=O)C(O)NC.F   activation energy 1.26 ± 0.03 eV
  C/[NH+]=C/C([O-])=C(\F)C(C)F.O   activation energy 1.27 ± 0.03 eV
  CC(F)/C(F)=C(\O)C=O.CN   activation energy 1.41 ± 0.03 eV
  CN.C[C@@H](F)[C@@H](F)C(=O)C=O   activation energy 1.94 ± 0.03 eV
  C/N=C/C(O)=C(\F)C(C)F.O   activation energy 2.38 ± 0.03 eV

* * *

From CC([SiH3])(C=S)CN
  C/C(=C\S[SiH3])CN   activation energy 1.07 ± 0.02 eV
  C[C@@]1([SiH3])CN[C@H]1S   activation energy 2.80 ± 0.02 eV
  C=C([SiH3])CN.C=S   activation energy 2.90 ± 0.02 eV

* * *

From C=C/C(OCOC)=[O+]/C
  C/C=C(/OC)O/C=[O+]\C   activation energy 2.28 ± 0.02 eV
  C=C/C(OC)=[O+]/C.C=O   activation energy 2.76 ± 0.02 eV
  COC[O+]1CC=C1OC   activation energy 2.91 ± 0.02 eV
  C=C(C)/C(O)=[O+]/C.C=O   activation energy 3.60 ± 0.02 eV
  COC(=O)C(C)/C=[O+]/C   activation energy 4.09 ± 0.02 eV
  C=C/C(COCO)=[O+]/C   activation energy 4.37 ± 0.02 eV
  C/[O+]=C1/CCCOCO1   activation energy 4.53 ± 0.02 eV

* * *

From F[C@@H]1O[C@@]2(Cl)CC[C@@H]1CC2=S
  F[C@@H]1O[C@@]2(Cl)CC[C@@H]1C=C2S   activation energy 2.62 ± 0.03 eV
  C=C(S)[C@]1(Cl)CC=C[C@H](F)O1   activation energy 2.78 ± 0.04 eV
  C=C[C@@H]1CC(S)=C(Cl)O[C@H]1F   activation energy 3.27 ± 0.09 eV
  F[C@H]1CC(=S)[C@]2(Cl)CC[C@H]1O2   activation energy 3.78 ± 0.03 eV

* * *

From CP/C=C(/C)O.OCC(O)CS
  CP[C@@H](SC[C@@H](O)CO)[C@H](C)O   activation energy 2.07 ± 0.04 eV
  CP[C@@H](O[C@H](CO)CS)[C@H](C)O   activation energy 2.86 ± 0.04 eV
  C=C(C)O.CPOC(CO)CS   activation energy 3.01 ± 0.04 eV
  CP[C@@H]([C@@H](C)O)[C@](O)(CO)CS   activation energy 3.97 ± 0.04 eV